Ring closure (ring of 4), calculated (gas phase, no zero-point energy; closed-shell steps only; ±0.6 kcal/mol)

(reaction energy, barrier; kcal/mol)
- C/C=C1/OCCOC1=C=S → CC1C(=S)C2=C1OCCO2: -10, 23
- C=C1COCNC1=C=S → S=C1CC2=C1NCOC2: -5, 28
- C=CC(=C=O)CN=C → C=NCC1=CCC1=O: 0, 31
- C=C/C=C\C(Cl)=C=S → C=CC1C=C(Cl)C1=S: 0, 32
- C=C(O)/N=C1/CC1C → C[C@@H]1C[C@@]12CC(O)=N2: -12, 32
- BN(C)C(=S)/C=C\CC → BN(C)C1=CC(CC)S1: 3, 34
- C=C/C=C(\C#N)SC → CSC1(C#N)C=CC1: 14, 43
- CN(C)C#CC(F)=S → CN(C)C1=C=C(F)S1: 31, 43
- C=CC(O)=C1CC1 → OC1=CCC12CC2: 1, 44
- C=C(NC)C1=C(O)OCC1F → CNC1=C2[C@@H](F)CO[C@]2(O)C1: 25, 53
- C=C(C=N)P(C)F → CP(F)C1=CNC1: 19, 57
- C=C1C(=N)CC1(F)Cl → FC1(Cl)CC2=C1CN2: 52, 89